Calculated barriers (electronic energies, gas phase; relative to separate molecules; closed-shell steps only)

C[C@H]1[C@@H]2N=C[C@@]1(C)C(=O)N2
1. CC1=CN=CC1C.N=C=O; activation energy 47.8 ± 0.7 kcal/mol  (retro-[4+2] cycloaddition)
2. C[C@H]1[C@@H]2N=C[C@@]1(C)C(O)=N2; activation energy 57.7 ± 0.7 kcal/mol  ([1,3] hydrogen shift)
3. C[C@H]1C=N[C@H]2OC(=N)[C@@]12C; activation energy 62.0 ± 0.7 kcal/mol  ([3,3] sigmatropic shift)
4. CC1=CN[C@H](N=C=O)[C@@H]1C; activation energy 67.3 ± 0.7 kcal/mol
CCOC(=O)Br
1. C=C.O=C(O)Br; activation energy 48.9 ± 0.4 kcal/mol  (loss of ethylene)
CCSC(C)(Br)C(C)=O
1. C/C(O)=C(/C)Br.CC=S; activation energy 47.6 ± 0.6 kcal/mol
2. C=C(Br)C(C)=O.CCS; activation energy 61.7 ± 2.1 kcal/mol
3. C=C(O)C(C)(Br)SCC; activation energy 73.2 ± 0.6 kcal/mol  ([1,3] hydrogen shift)
4. C=C(Br)SCC.CC=O; activation energy 88.7 ± 0.7 kcal/mol  (loss of acetaldehyde)
5. C=C=O.CCSC(C)Br; activation energy 91.5 ± 0.6 kcal/mol  (loss of ketene)
C=NOC(C)N.N=CC(O)=S
1. CC(N)ON(C)SC(=O)C=N; activation energy 42.0 ± 0.8 kcal/mol  (addition)
2. C=NOC(C)NS/C(O)=C/N; activation energy 62.6 ± 0.8 kcal/mol  (addition)
CN(S)C1=CN(Br)O1.N/C(=C/O)CBr
1. CN(S)[C@]1([C@](N)(C=O)CBr)CN(Br)O1; activation energy 16.0 ± 1.0 kcal/mol  (addition)
CC(F)(Cl)NO.OCC12[CH-][S+]1O2
1. C[C@](F)(Cl)NO[C@]1(CO)CSO1; activation energy 45.0 ± 0.8 kcal/mol